Computed reactions, easiest found (gas phase, electronic energies; products apart; closed-shell steps only; ±0.03 eV)

Reactions of CC(C)(N)SC(C)(C)O

| product | barrier (eV) | reaction energy (eV) |
|---|---|---|
| CC(C)(O)S.CC(C)=N | 1.78 | 0.68 |
| CC(C)(N)S.CC(C)=O | 2.10 | 0.41 |
| C=C(C)O.CC(C)(N)S | 2.56 | 0.89 |
| C=C(C)SC(C)(C)N.O | 3.33 | 0.67 |
| C[C-](C)[S+](O)C(C)(C)N | 3.57 | 2.05 |
| C.CC(=O)SC(C)(C)N | 3.95 | -0.02 |

* * *

Reactions of C[C@@H](C#N)C[C@](C)(N)O

| product | barrier (eV) | reaction energy (eV) |
|---|---|---|
| CC(=O)CC(C)C#N.N | 1.82 | 0.32 |
| CC(=N)CC(C)C#N.O | 2.32 | 0.53 |
| C=C(N)CC(C)C#N.O | 2.52 | 0.67 |
| C[C@@H]1C[C@](C)(N)OC1=N | 2.80 | -0.28 |
| CC(C)C#N.CC(N)=O | 3.17 | -0.09 |
| C.CC(C#N)CC(N)=O | 3.45 | -0.19 |
| C=C(O)CC(C)C#N.N | 3.52 | 0.80 |
| CC(=C=N)CC(C)(N)O | 4.02 | 1.17 |
| C.CC(C#N)CC(=N)O | 4.24 | 0.37 |

* * *

Reactions of O=C1N[C@@H]2C[C@H]1C(=O)O2

| product | barrier (eV) | reaction energy (eV) |
|---|---|---|
| O=C1O[C@H]2C[C@@H]1C(O)=N2 | 2.47 | 0.60 |
| O=C(O)C1CC=NC1=O | 2.57 | 0.12 |
| O=C1OC2CC1=C(O)N2 | 3.51 | 2.75 |
| CC1C(=O)N=COC1=O | 4.66 | 0.43 |

* * *

Reactions of CN/C=C/C#CC(C)(O)Cl

| product | barrier (eV) | reaction energy (eV) |
|---|---|---|
| CN/C=C/C#CC(C)=O.Cl | 1.11 | 0.18 |
| C/N=C/CC#CC(C)(O)Cl | 2.72 | 0.12 |
| CNC=C=C=C=C(C)Cl.O | 3.56 | 1.42 |
| CNCC=C=C1CC1(O)Cl | 3.81 | 1.35 |
| C[C@@](O)(Cl)C=C=C[C@H]1CN1 | 3.85 | 0.35 |